Calculated reactions (electronic energies, gas phase; from a machine-learned potential, ±3 kJ/mol)

reactant: C=C(F)CC(=[O:1])[N:2]1CC[CH:3]1[OH:4]
product: C=C(F)C/C([OH:1])=[N:2]\CC[CH:3]=[O:4]
bonds: broken N2–C3, O4–H5; formed O1–H5
barrier: 98 kJ/mol

reactant: C=C(F)CC(=[O:1])[N:2]1[CH2:3][CH2:4][CH:5]1[OH:6]
product: C=C(F)C/C([OH:1])=[N:2]/[CH:5]=[O:6].[CH2:3]=[CH2:4]
bonds: broken N2–C3, C4–C5, O6–H7; formed O1–H7
barrier: 232 kJ/mol

reactant: C=C(F)CC(=O)N1C[CH2:1][CH:2]1[OH:3]
product: C=C(F)CC(=O)N1C[CH:1]=[CH:2]1.[OH2:3]
bonds: broken C1–H4, C2–O3; formed O3–H4
barrier: 298 kJ/mol

reactant: C=C(F)CC(=O)N1C[CH2:1][CH:2]1[OH:3]
product: C=C(F)CC(=O)N(C[CH3:1])[CH:2]=[O:3]
bonds: broken C1–C2, O3–H4; formed C1–H4
barrier: 344 kJ/mol

reactant: O=C(C[C:2](F)=[CH2:1])N1CC[CH:3]1O
product: O=C1C[C@@:2](F)([CH3:1])[C@@:3]2(O)CCN12
bonds: broken C3–H4; formed C1–H4, C2–C3
barrier: 391 kJ/mol